Isomers, calculated energies in eV (electronic energies, gas phase; best shapes found; machine-learned potential, ±0.02 eV)

isomer,energy
COC1=C(N)C(N)=CCC1C,0.00
C=C/C(N)=C(N)\C(=C/C)OC,0.73
C/C=C(/OC)C1(N)CC=C1N,1.49

isomer,energy
C/[O+]=C/C(N)=O,0.00
C/[O+]=C/C(=N)O,0.52
C[O+]=C=C(N)O,1.03
C[O+]=C=C([NH3+])[O-],1.73
C[OH+]C1OC1=N,2.21
C[OH+]C1=C(N)O1,3.02

isomer,energy
O=C1CC=C2CCN=C2O1,0.00
C=C=C1CCN(C=O)C1=O,0.68
C=CC1=C(OC=O)N=CC1,0.99
C=C=C1CCN=C1OC=O,1.54

isomer,energy
C1COCOCN1,0.00
C/C=N\COCO,0.19
C=NCOCOC,0.79

isomer,energy
C[C@H]1CN[Si@@H](C)O1,0.00
C=CCN[SiH](C)O,0.27
C=N[SiH](C)OCC,0.81

isomer,energy
CS[C@@H]1[C@@H](O)NN([SiH2]O)[C@@H]1C,0.00
CS[C@H](C=O)[C@@H](C)N(N)[SiH2]O,0.23
CS/C(=C/O)C(C)N(N)[SiH2]O,0.43